Computed reactions and their energies (gas phase, no zero-point energy; relative to separate molecules; products apart, ions in contact; closed-shell steps only; from a machine-learned potential)

reactant: O=C([O-])CO
product: O=C(O)C[O-]
reaction energy: 37.4 ± 0.2 kcal/mol

reactant: O=C([O-])CO
product: [O-]/C(O)=C\O
reaction energy: 35.1 ± 0.2 kcal/mol

reactant: O=C([O-])CO
product: O=CC(=O)[O-].[H][H]
reaction energy: 29.0 ± 0.2 kcal/mol


reactant: C=C(Br)N=C=N.S=C1COCS1
product: N=C1N=C(Br)CC2(COCS2)S1
reaction energy: -34.0 ± 0.8 kcal/mol

reactant: C=C(Br)N=C=N.S=C1COCS1
product: N=C1N=C(Br)CSC12COCS2
reaction energy: -32.2 ± 0.9 kcal/mol

reactant: C=C(Br)N=C=N.S=C1COCS1
product: CC(Br)(N=C=N)SC1=COCS1
reaction energy: -16.8 ± 0.8 kcal/mol

reactant: C=C(Br)N=C=N.S=C1COCS1
product: C=C(Br)N=C=NC1(S)COCS1
reaction energy: -6.8 ± 0.8 kcal/mol

reactant: C=C(Br)N=C=N.S=C1COCS1
product: C=C(Br)NC(=N)SC1=COCS1
reaction energy: -14.8 ± 0.8 kcal/mol


reactant: O=C([O-])Cc1ccc(F)cc1
product: C=C([O-])Oc1ccc(F)cc1
reaction energy: 31.8 ± 0.8 kcal/mol

reactant: O=C([O-])Cc1ccc(F)cc1
product: O=C1C[C-]2C=CC(F)(C=C2)O1
reaction energy: 76.1 ± 0.8 kcal/mol

reactant: O=C([O-])Cc1ccc(F)cc1
product: O=C(O)Cc1c[c-]c(F)cc1
reaction energy: 39.6 ± 0.8 kcal/mol

reactant: O=C([O-])Cc1ccc(F)cc1
product: [O-]C1=C[C@@H]2C=CC(F)=C[C@@H]2O1
reaction energy: 49.6 ± 0.8 kcal/mol


reactant: C[C@@H]1C[Si@@H](S)C1(C)C
product: CC(C)C(C)(C)[SiH]=S
reaction energy: 2.2 ± 0.6 kcal/mol

reactant: C[C@@H]1C[Si@@H](S)C1(C)C
product: C=[SiH]S.CC=C(C)C
reaction energy: 47.7 ± 0.6 kcal/mol